Calculated barriers (electronic energies, gas phase; relative to separate molecules)

B[C@@]1(O)[C@H](/C(C)=C\C)[C@@]1(C)S
→ [BH2-]=C([OH2+])C(C(=C)S)/C(C)=C\C: barrier 50.9 ± 0.8 kcal/mol

* * *

C=C(Cl)C(N)F.NC=C=C1CC1
→ N=CC(C[C@@H](Cl)[C@H](N)F)=C1CC1: barrier 20.6 ± 0.9 kcal/mol  (addition)
→ C=C(Cl)C(F)NC1(/C=C\N)CC1: barrier 49.8 ± 2.2 kcal/mol  (addition)
→ N[C@H](C=C1CC1)/C=C(/Cl)[C@@H](N)F: barrier 52.0 ± 0.9 kcal/mol  (addition)

* * *

CC/C(S)=C(/S)C(C)O
→ CC[C@@H](S)C(=S)[C@@H](C)O: barrier 43.0 ± 0.6 kcal/mol
→ C/C=C(\S)C(=S)CC.O: barrier 60.5 ± 0.6 kcal/mol  (loss of water)
→ CC=C=C(S)C(C)O.S: barrier 83.6 ± 0.6 kcal/mol  (loss of hydrogen sulfide)

* * *

CC#CC[OH+]COC
→ CC#CCOC[OH+]C: barrier 21.5 ± 0.3 kcal/mol  ([1,3] hydrogen shift)
→ C=O.CC#CC[OH+]C: barrier 56.8 ± 0.4 kcal/mol  (loss of formaldehyde)